Loss of methane, calculated (gas phase, electronic energies; products apart; closed-shell steps only; from a machine-learned potential)

barrier, reaction energy in kcal/mol
CSC(=C(C)C)C(C)S>>C.C=C(C)C(=S)C(C)S  66.8 ± 0.6  15.6 ± 0.6
CC[C@]1(C)N=CC[C@]1(C)C#N>>C.CCC1=NC=CC1(C)C#N  77.2 ± 0.8  19.4 ± 0.8
CC1CCC=C1[SiH2]O>>C.O[SiH2]C1=CCC=C1  78.8 ± 0.6  17.9 ± 0.6
CN[Si](C)(S)OC>>C.C/N=[Si](/S)OC  81.6 ± 0.5  51.8 ± 0.5
C[C@@H](N)[C@H](C)S>>C.CC(N)C=S  88.7 ± 2.0  19.5 ± 0.4
CNCC(C)(O)CCl>>C.CNCC(=O)CCl  91.2 ± 0.6  14.4 ± 0.6